Calculated barriers (electronic energies, gas phase; relative to separate molecules; closed-shell steps only)

{
 "reactant": "C#CSCO.C/C(S)=C(\\O)S",
 "reactions_kj_mol": [
  {
   "product": "C=C(SCO)C(O)(S)C(C)=S",
   "barrier": 86,
   "error": 3,
   "type": "addition"
  },
  {
   "product": "CC(=S)C(O)(S)/C=C/SCO",
   "barrier": 87,
   "error": 3,
   "type": "addition"
  }
 ]
}

{
 "reactant": "CCC1=CC=COC1",
 "reactions_kj_mol": [
  {
   "product": "C=C(/C=C\\C=O)CC",
   "barrier": 114,
   "error": 1,
   "type": "ring opening"
  },
  {
   "product": "CCC1=CO[C@@H]2C[C@H]12",
   "barrier": 235,
   "error": 1
  },
  {
   "product": "C/C=C1\\C=CCOC1",
   "barrier": 287,
   "error": 1,
   "type": "[1,5] hydrogen shift"
  },
  {
   "product": "C1=CC2(CC2)COC1",
   "barrier": 322,
   "error": 2
  }
 ]
}

{
 "reactant": "COC(O)CCF",
 "reactions_kj_mol": [
  {
   "product": "CO.O=CCCF",
   "barrier": 195,
   "error": 2,
   "type": "loss of methanol"
  },
  {
   "product": "C=CC(O)OC.F",
   "barrier": 270,
   "error": 2,
   "type": "loss of hydrogen fluoride"
  },
  {
   "product": "CO/C=C/CF.O",
   "barrier": 288,
   "error": 2,
   "type": "loss of water"
  },
  {
   "product": "CO.O/C=C/CF",
   "barrier": 305,
   "error": 2,
   "type": "loss of methanol"
  },
  {
   "product": "CCF.COC=O",
   "barrier": 347,
   "error": 2
  },
  {
   "product": "COC(=O)CCF.[H][H]",
   "barrier": 348,
   "error": 2,
   "type": "loss of hydrogen"
  },
  {
   "product": "C.O=C(O)CCF",
   "barrier": 426,
   "error": 2,
   "type": "loss of methane"
  }
 ]
}

{
 "reactant": "COC(O)CN",
 "reactions_kj_mol": [
  {
   "product": "CO.NCC=O",
   "barrier": 203,
   "error": 2,
   "type": "loss of methanol"
  },
  {
   "product": "CO.N/C=C/O",
   "barrier": 324,
   "error": 2,
   "type": "loss of methanol"
  },
  {
   "product": "COC(=O)CN.[H][H]",
   "barrier": 350,
   "error": 2,
   "type": "loss of hydrogen"
  },
  {
   "product": "CN.COC=O",
   "barrier": 381,
   "error": 2,
   "type": "loss of methylamine"
  }
 ]
}

{
 "reactant": "CN(N1CCP1)C(N)(N)ON",
 "reactions_kj_mol": [
  {
   "product": "CNN1CCP1.N=C(N)ON",
   "barrier": 237,
   "error": 3
  },
  {
   "product": "C=C.CN(N=P)C(N)(N)ON",
   "barrier": 249,
   "error": 3,
   "type": "retro-[2+2] cycloaddition"
  },
  {
   "product": "C1CPN1.C=NC(N)(N)ON",
   "barrier": 295,
   "error": 3
  }
 ]
}

{
 "reactant": "NC1=C(O)C1.O=C(S)C1CN1",
 "reactions_kj_mol": [
  {
   "product": "N[C@@]1([C@@](O)(S)[C@H]2CN2)CC1=O",
   "barrier": 80,
   "error": 3,
   "type": "addition"
  },
  {
   "product": "NC1=C(O[C@@](O)(S)[C@@H]2CN2)C1",
   "barrier": 160,
   "error": 3,
   "type": "addition"
  }
 ]
}